Addition: 6 computed examples (electronic energies, gas phase; relative to separate molecules; closed-shell steps only)

barrier in kJ/mol
C/C(O)=N\C#N.C/C=C/C=N/O → C=CC(/C=N/O)C(=N)/N=C(\C)O: 179 ± 4
C/C(O)=N\C#N.C/C=C/C=N/O → C/C=C(/C=N/O)C(C)(O)N=C=N: 279 ± 4
CC1(C)CC1=O.S=NC1=C2CC21 → C[C@]1(C[C@@]23C[C@@H]2/C3=N/S)CC1=O: 126 ± 9
C=C(C)N(C)P1NS1.O=C=C(F)CS → C=C(CO/C=C(/F)CS)N(C)P1NS1: 174 ± 4
C=C(N)CP.S=C=C1C=CC1 → CC(N)(CP)C(=S)C1=CC=C1: 214 ± 9
CC(O)C(=N)F.OCN=C=S → CC(O)/C(F)=N/C(S)=N\CO: 171 ± 3